Isomers by computed energy, eV (gas phase, electronic energies; best shapes found; machine-learned potential, ±0.02 eV)

| isomer | energy |
|---|---|
| CS[C@@H]1CC[C@@H]2C[C@H]1[C@H]1CC[C@@H]21 | 0.00 |
| CS[C@@H]1CCC=C[C@H]1C1CCC1 | 0.73 |
| CS/C=C/CC/C=C/C1CCC1 | 1.64 |

| isomer | energy |
|---|---|
| O=C(Br)C1(CF)CN1 | 0.00 |
| O=C(Br)C1(F)CNC1 | 0.10 |
| C=NC/C(F)=C(\O)Br | 0.57 |
| FC1(Br)OC12CNC2 | 1.25 |

| isomer | energy |
|---|---|
| C=NCC(C)OC=O | 0.00 |
| C[C@@H]1CN=C[C@H](O)O1 | 0.16 |
| CC(O)C/N=C\C=O | 0.57 |

| isomer | energy |
|---|---|
| N=CC(=O)C(=O)CO | 0.00 |
| O=C1CONC=C1O | 1.02 |
| O=C1CNOC=C1O | 1.07 |
| O=C1CNOCC1=O | 1.21 |
| O=C1CON2CC12O | 1.91 |
| C=NOCC(O)=C=O | 2.28 |
| O=C1C[NH2+]OC=C1[O-] | 3.30 |

| isomer | energy |
|---|---|
| CCPC=C=C(C)O | 0.00 |
| CC#CC(O)PCC | 0.26 |
| CC[PH+]1C(C)=[C-]C1O | 1.91 |

| isomer | energy |
|---|---|
| CC(=O)NC1C=CCCC1 | 0.00 |
| C=C1N[C@@H]2CCCC[C@@H]2O1 | 0.63 |
| CC(=O)N1[C@@H]2CCCC[C@@H]21 | 0.78 |
| CCC/C=C\C=N\C(C)=O | 1.02 |
| CCC/C=C\C=N/C(C)=O | 1.09 |
| C=C(O)NC1C=CCCC1 | 1.14 |
| C=CCCC/C=N/C(C)=O | 1.23 |
| C=C([O-])[NH2+]C1C=CCCC1 | 1.85 |

| isomer | energy |
|---|---|
| CSC1C=CCCC1 | 0.00 |
| C=CCC/C=C/SC | 0.99 |
| C=CCC(C=C)SC | 1.01 |

| isomer | energy |
|---|---|
| C#CC1(NS)CC1 | 0.00 |
| C=C1N(S)C12CC2 | 0.67 |
| S[NH+]1C=[C-]C12CC2 | 2.69 |

| isomer | energy |
|---|---|
| S=C1CNC/C(=C\Cl)O1 | 0.00 |
| O=C(S)CNCC#CCl | 0.99 |
| OC(=S)CNCC#CCl | 1.06 |

| isomer | energy |
|---|---|
| C=N/N=C(\S)C(Cl)C1=CC1 | 0.00 |
| C/N=N\C(=S)C(Cl)C1=CC1 | 0.74 |
| C=NN1S[C@@H]1[C@@H](Cl)C1=CC1 | 0.94 |